Substituent effects on [R]c1ccc[nH]1 with methanethiol (addition), computed (gas phase, no zero-point energy; relative to separate molecules; lowest routes found; from a machine-learned potential)

R = 2-hydroxyethyl: CS.OCCc1ccc[nH]1 → CSC1C=C(CCO)NC1

barrier, reaction energy (kcal/mol)
R = H, 45.1 ± 0.5, 1.4 ± 0.5
R = cyano, 53.2 ± 2.1, 3.1 ± 0.6
R = silyl, 46.6 ± 0.6, 2.2 ± 0.6
R = 2-hydroxyethyl, 46.6 ± 0.7, 1.0 ± 0.7
R = fluoromethyl, 52.0 ± 2.1, 1.2 ± 0.6
R = difluoromethyl, 48.3 ± 0.7, 1.4 ± 0.7
R = methoxy, 38.9 ± 0.6, -4.7 ± 0.6
R = acetamido, 41.5 ± 0.8, -0.5 ± 0.8
R = methyl, 43.9 ± 0.6, -0.9 ± 0.6